Easiest reactions found, calculated (gas phase, no zero-point energy; products apart; closed-shell steps only; from a machine-learned potential)

reactant: F[C@@]12CCC[C@]1(Br)CC2
product: BrC12CCC=C1CC2.F
barrier: 71 ± 1 kcal/mol
reaction energy: 26 ± 1 kcal/mol

reactant: F[C@@]12CCC[C@]1(Br)CC2
product: BrC12CC=C1CCC2.F
barrier: 72 ± 1 kcal/mol
reaction energy: 29 ± 1 kcal/mol

reactant: F[C@@]12CCC[C@]1(Br)CC2
product: CCC1(Br)CCC=C1F
barrier: 100 ± 1 kcal/mol
reaction energy: -1 ± 1 kcal/mol

reactant: F[C@@]12CCC[C@]1(Br)CC2
product: FC1=CCCC(Br)CC1
barrier: 104 ± 1 kcal/mol
reaction energy: -2 ± 1 kcal/mol

reactant: COC(C)(F)N(C)O
product: CC(=O)F.CN(C)O
barrier: 60 ± 1 kcal/mol
reaction energy: -2 ± 1 kcal/mol

reactant: COC(C)(F)N(C)O
product: C=NC(C)(F)OC.O
barrier: 64 ± 1 kcal/mol
reaction energy: -22 ± 1 kcal/mol

reactant: COC(C)(F)N(C)O
product: CON(C)C(C)(O)F
barrier: 76 ± 1 kcal/mol
reaction energy: -5 ± 1 kcal/mol

reactant: COC(C)(F)N(C)O
product: COC1(F)CN1C.O
barrier: 89 ± 2 kcal/mol
reaction energy: 1 ± 1 kcal/mol

reactant: C1=C2CON2CN1
product: C1N=C2COC2N1
barrier: 6 ± 1 kcal/mol
reaction energy: -39 ± 1 kcal/mol

reactant: CSC(N)Cl
product: CSC=N.Cl
barrier: 18 ± 1 kcal/mol
reaction energy: 11 ± 1 kcal/mol

reactant: CSC(N)Cl
product: CS.N=CCl
barrier: 55 ± 1 kcal/mol
reaction energy: 18 ± 1 kcal/mol

reactant: CSC(N)Cl
product: C[NH2+]C([S-])Cl
barrier: 72 ± 1 kcal/mol
reaction energy: 25 ± 1 kcal/mol

reactant: CSC(N)Cl
product: CCl.NC=S
barrier: 73 ± 1 kcal/mol
reaction energy: 8 ± 1 kcal/mol